Calculated start, saddle point and product (gas phase, no zero-point energy; ±0.6 kcal/mol)

CNC1=C=CCCO1 → C/N=C1/C=CCCO1 ([1,3] hydrogen shift)

Start (Å)
C 2.75 0.21 -0.25
N 1.59 0.98 0.13
C 0.33 0.65 -0.13
C -0.76 1.44 0.26
C -1.86 0.73 0.59
C -1.79 -0.78 0.54
C -1.08 -1.12 -0.75
O 0.22 -0.48 -0.85
H 2.54 -0.85 -0.14
H 3.04 0.39 -1.29
H 3.58 0.47 0.40
H 1.70 1.90 0.52
H -2.81 1.21 0.80
H -1.25 -1.19 1.39
H -2.78 -1.24 0.53
H -0.86 -2.18 -0.85
H -1.67 -0.79 -1.61

Saddle point (Å), 21.9 kcal/mol above the start
C 2.87 0.52 -0.50
N 1.56 1.02 -0.15
C 0.45 0.35 -0.15
C -0.56 1.25 0.40
C -1.70 0.66 0.79
C -1.90 -0.82 0.56
C -1.07 -1.31 -0.61
O 0.33 -0.91 -0.52
H 2.88 -0.57 -0.47
H 3.15 0.85 -1.50
H 3.60 0.90 0.21
H 0.84 1.95 0.31
H -2.48 1.19 1.32
H -1.66 -1.39 1.46
H -2.94 -1.04 0.32
H -1.03 -2.40 -0.67
H -1.46 -0.91 -1.54

Product (Å), -43.7 kcal/mol from the start
C 2.87 0.27 -0.71
N 1.75 1.06 -0.21
C 0.63 0.50 -0.06
C -0.50 1.27 0.48
C -1.65 0.68 0.83
C -1.84 -0.79 0.61
C -0.93 -1.23 -0.52
O 0.43 -0.83 -0.30
H 2.70 -0.80 -0.70
H 3.09 0.59 -1.73
H 3.75 0.51 -0.11
H -0.32 2.32 0.61
H -2.44 1.25 1.29
H -1.60 -1.35 1.52
H -2.87 -1.01 0.35
H -0.90 -2.31 -0.63
H -1.27 -0.79 -1.46

Bond lengths, start to saddle to product (Å; atoms in order): N2–H12 1.00, 1.26, 2.57; C4–H12 2.52, 1.56, 1.08


CCCC(=N)CCC → C=C.C=C(N)CCC (loss of ethylene)

Start (Å)
C -0.91 1.00 2.87
C -0.78 1.55 1.46
C 0.55 1.17 0.79
C 0.66 -0.31 0.56
N 1.36 -1.02 1.37
C -0.05 -0.87 -0.66
C 0.81 -0.72 -1.92
C 0.10 -1.24 -3.16
H -0.84 -0.08 2.89
H -0.12 1.39 3.51
H -1.87 1.29 3.31
H -1.61 1.20 0.84
H -0.85 2.64 1.48
H 1.38 1.48 1.43
H 0.64 1.69 -0.16
H 1.32 -2.00 1.09
H -0.27 -1.92 -0.49
H -1.00 -0.35 -0.81
H 1.07 0.33 -2.06
H 1.75 -1.25 -1.77
H -0.82 -0.69 -3.34
H -0.16 -2.29 -3.04
H 0.74 -1.15 -4.04

Saddle point (Å), 57.0 kcal/mol above the start
C -0.93 0.86 2.86
C -0.87 1.68 1.71
C 0.67 1.29 0.59
C 0.58 -0.10 0.48
N 0.78 -0.77 1.63
C -0.03 -0.75 -0.72
C 0.86 -0.71 -1.96
C 0.20 -1.38 -3.16
H 0.21 -0.20 2.43
H -0.50 1.22 3.79
H -1.73 0.14 2.95
H -1.65 1.56 0.97
H -0.58 2.72 1.85
H 1.42 1.68 1.26
H 0.51 1.89 -0.30
H 0.46 -1.73 1.59
H -0.27 -1.79 -0.49
H -0.99 -0.25 -0.95
H 1.09 0.33 -2.20
H 1.81 -1.20 -1.73
H -0.74 -0.88 -3.42
H -0.02 -2.42 -2.95
H 0.85 -1.34 -4.04

Product (Å), 26.3 kcal/mol from the start
C -1.23 1.49 3.91
C -0.81 2.19 2.86
C 1.25 0.77 0.18
C 0.49 -0.33 0.16
N 0.01 -0.93 1.33
C 0.13 -1.10 -1.08
C 0.70 -0.57 -2.38
C 0.26 -1.42 -3.57
H -0.01 -0.32 2.13
H -0.84 1.66 4.90
H -1.99 0.72 3.81
H -1.20 2.02 1.87
H -0.06 2.96 2.97
H 1.48 1.27 1.11
H 1.67 1.17 -0.73
H -0.86 -1.41 1.22
H 0.46 -2.14 -0.93
H -0.96 -1.14 -1.15
H 0.39 0.46 -2.53
H 1.79 -0.57 -2.32
H -0.83 -1.40 -3.68
H 0.56 -2.46 -3.44
H 0.70 -1.06 -4.50

Changing bonds at start, saddle and product (Å; atoms numbered as listed): C1–H9 1.09, 1.62, 2.81; C2–C3 1.53, 1.94, 3.67; N5–H9 2.83, 1.13, 1.01